Lowest calculated barriers found (gas phase, no zero-point energy; relative to separate molecules)

# C[Si](C)(C)/C=C\O.S
→ C[Si](C)(C)CC(O)S: ΔE -17.9 ± 0.6 kcal/mol, barrier 38.4 ± 0.6 kcal/mol
→ C[Si](C)(C)C(S)CO: ΔE -16.2 ± 0.6 kcal/mol, barrier 57.9 ± 2.1 kcal/mol